Calculated relative energies of isomers, kcal/mol (gas phase, no zero-point energy; best shapes found; from a machine-learned potential, ±0.6 kcal/mol)

CC1=C2CCSC2(C)CC1  0.0
C=C1CC[C@@]2(C)S[C@@]12CC  9.6
C=C1CC[C@@]2(C)SCC[C@H]12  10.1
C=C1CCC(=S)C1(C)CC  14.5
C=C1CCC(C)(SC)C1=C  17.9
C=C1CCC(=C)C1(S)CC  20.4
C=C1C[C@H]2S[C@]1(CC)[C@@H]2C  23.9
CC[C@@]12S[C@]1(C)[C@H]1C[C@]12C  38.2

C[C@@H]1CN[Si@@H](C)O1  0.0
CCCN[Si](C)=O  6.0
C=CCN[SiH](C)O  6.5
C[SiH2]NCC(C)=O  34.0
C[Si@H]1O[C@]1(C)CN  48.7
[CH2-][Si@@H]1NC[C@@H](C)[OH+]1  67.2

CCC1(CN)C=CC=N1  0.0
CCC(=C=CC=N)CN  30.2
CC1C(/C=C\N)=C1CN  40.6

C/C=N/C(O)N=N  0.0
C/C=N\N(N)C=O  1.3
N/N=C/N=C\CO  3.1
C=CN1C(O)N1N  33.2

N=C1CCC1=O  0.0
C=C1NCC1=O  8.0
[O-]C1=C=[NH+]CC1  19.5
O=C=C1CCN1  27.2

C#C[C@@]1(C)NC(=C)[C@@]1(C)NC  0.0
C#C[C@@](C)(NC)[C@](C)(N)C#C  11.4
C#CC1(C)NC[C-]2[NH+](C)C21C  37.3
C#C[C@@]1(C)N(C)C[C-]2[NH2+][C@]21C  38.0